Calculated barriers (gas phase, no zero-point energy; relative to separate molecules; closed-shell steps only; from a machine-learned potential)

C1=NC2=C(CS2)O1.O=C=C=C(S)Cl
1. O=C=C1[C@]23CSC2=N[C@@H](O3)[C@@]1(S)Cl; barrier 12.6 ± 0.9 kcal/mol  ([4+2] cycloaddition)
2. O=C1/C(=C(/S)Cl)[C@H]2N=C3SC[C@@]13O2; barrier 18.5 ± 0.9 kcal/mol  ([4+2] cycloaddition)
3. C1=NC2=C(CS2)O1.O=C=CC(=S)Cl; barrier 18.9 ± 0.9 kcal/mol  (hydrogen shift, carried by another molecule)


CC(Br)/C=C/O.CC1CC1=N
1. C[C@H]1C[C@H]1N[C@@H](C=O)[C@H](C)Br; barrier 39.1 ± 0.8 kcal/mol  (addition)
2. CC1=C(N[C@H](O)C[C@H](C)Br)C1; barrier 49.3 ± 0.8 kcal/mol  (addition)


CC(=[OH+])c1ccc(Cl)cc1
1. C=C(O)C1C=C[C+](Cl)C=C1; barrier 67.2 ± 0.8 kcal/mol
2. C.[O+]#Cc1ccc(Cl)cc1; barrier 75.1 ± 0.7 kcal/mol  (loss of methane)


C=C(Cl)CCBC(=O)F
1. [OH+]=C(F)[BH-]1CC=C(Cl)C1; barrier 25.8 ± 0.7 kcal/mol


C[C@H]1C=C[C@H](C)C1(C)O
1. C=C1[C@@H](C)C=C[C@@H]1C.O; barrier 69.3 ± 0.4 kcal/mol  (loss of water)
2. C/C=C\CC(C)C(C)=O; barrier 75.9 ± 0.4 kcal/mol
3. CC/C=C\C(C)C(C)=O; barrier 84.2 ± 0.4 kcal/mol
4. C[C@H]1C[C@@H]2O[C@@]1(C)[C@H]2C; barrier 85.7 ± 0.5 kcal/mol
5. C.C[C@H]1C=C[C@H](C)C1=O; barrier 86.3 ± 0.4 kcal/mol  (loss of methane)
6. C=C(O)C(C)/C=C\CC; barrier 106.9 ± 0.4 kcal/mol


C/C=C1\OCCOC1F
1. C=CC1=COCCO1.F; barrier 59.3 ± 0.6 kcal/mol  (loss of hydrogen fluoride)
2. C=COC(F)C(=O)CC; barrier 62.6 ± 0.7 kcal/mol
3. C/C=C(/C=O)OCCF; barrier 80.4 ± 0.6 kcal/mol
4. C=CO/C(=C\C)C(O)F; barrier 85.3 ± 0.6 kcal/mol


C#CCC=[OH+]
1. C=C1CC=[O+]1; barrier 21.1 ± 0.2 kcal/mol
2. C=C=CC=[OH+]; barrier 27.9 ± 0.2 kcal/mol  ([1,3] shift of a group)
3. C#CC(C)=[OH+]; barrier 55.7 ± 0.2 kcal/mol
4. C1=C2CC2[OH+]1; barrier 81.8 ± 0.3 kcal/mol


C=COCC(C)C(=O)O
1. C=C(C)C(=O)O.CC=O; barrier 45.8 ± 0.4 kcal/mol  (loss of acetaldehyde)
2. CC1=C(O)OCCOC1; barrier 63.7 ± 0.4 kcal/mol
3. CC1COCCOC1=O; barrier 64.0 ± 0.5 kcal/mol
4. C=COCC(C)=C(O)O; barrier 75.8 ± 0.4 kcal/mol  ([1,3] hydrogen shift)
5. C=COCC(C)=C=O.O; barrier 81.0 ± 0.4 kcal/mol  (loss of water)
6. C=COCCC.O=C=O; barrier 82.6 ± 0.4 kcal/mol  (loss of carbon dioxide)
7. C[C@H]1C[C@@H](C(=O)O)CO1; barrier 91.7 ± 0.4 kcal/mol


COC(=O)CC(OC(C)=O)B(O)O
1. CC(=O)O.COC(=O)/C=C/B(O)O; barrier 46.7 ± 0.9 kcal/mol  (loss of acetic acid)
2. COC(=O)CC(O)B(O)OC(C)=O; barrier 61.0 ± 0.9 kcal/mol
3. C=C=O.COC(=O)CC(O)B(O)O; barrier 75.6 ± 0.9 kcal/mol  (loss of ketene)
4. COC(=O)/C=C\OC(C)=O.OBO; barrier 103.8 ± 0.9 kcal/mol
5. C=O.CC(=O)OC(C[C]O)B(O)O; barrier 106.5 ± 0.9 kcal/mol  (loss of formaldehyde)
6. COC(=O)CC(OC)B(O)O.[C-]#[O+]; barrier 109.8 ± 0.9 kcal/mol  (loss of carbon monoxide)


CSOSC1CCO1
1. CSO[S+]1[CH-]CCO1; barrier 42.7 ± 0.6 kcal/mol  ([1,2] shift of a group)
2. C=C.CSOSC=O; barrier 59.7 ± 0.6 kcal/mol  (retro-[2+2] cycloaddition)
3. C1=COC1.CSOS; barrier 59.9 ± 0.6 kcal/mol
4. C=CSOSC.C=O; barrier 68.6 ± 0.6 kcal/mol  (retro-[2+2] cycloaddition)
5. CSOSCCC=O; barrier 70.5 ± 0.6 kcal/mol


C=C1CSC[C@]12C[C@@H]2C
1. C/C=C\C1=C(C)CSC1; barrier 58.6 ± 2.1 kcal/mol
2. C=C1CSC=C1C(C)C; barrier 68.6 ± 2.1 kcal/mol


CC1=CNNC(N)(N)C1
1. CC1=CNN=C(N)C1.N; barrier 55.5 ± 0.6 kcal/mol  (loss of ammonia)
2. CC1=CNNC(=N)C1.N; barrier 60.0 ± 0.6 kcal/mol  (loss of ammonia)
3. C=C(C)CNNC(=N)N; barrier 61.3 ± 0.6 kcal/mol
4. C/C(=C/NN)CC(=N)N; barrier 62.0 ± 0.6 kcal/mol
5. CC1=CN[NH2+]C(N)(N)[CH-]1; barrier 69.8 ± 0.6 kcal/mol  (hydrogen shift)